Calculated reactions, lowest barriers found (electronic energies, gas phase; products apart; closed-shell steps only; ±0.6 kcal/mol)

reaction, reaction energy, barrier (kcal/mol)
Fc1ccc(COCCCl)cc1 -> C=C1C=CC(F)=CC1.O=CCCl | 36.5 | 61.5
Fc1ccc(COCCCl)cc1 -> C=COCc1ccc(F)cc1.Cl | 13.8 | 62.5
Fc1ccc(COCCCl)cc1 -> C=CCl.OCc1ccc(F)cc1 | 16.4 | 73.7
Fc1ccc(COCCCl)cc1 -> FC1=C[C@H]2[C@H](C=C1)COC[C@@H]2Cl | 10.8 | 116.5
CC(=O)CCOCCC(C)=O -> C=CC(C)=O.CC(=O)CCO | 12.9 | 57.2
CC(=O)CCOCCC(C)=O -> CC(=O)CCOC/C=C(/C)O | 7.6 | 70.7
CC(=O)CCOCCC(C)=O -> C=C=O.CCOCCC(C)=O | 26.8 | 91.0
CC(=O)CCOCCC(C)=O -> C.CC(=O)CCOCC=C=O | 25.7 | 95.1